Loss of hydrogen fluoride, calculated (gas phase, no zero-point energy; relative to the pair in contact; closed-shell steps only)

barrier in kcal/mol
C=CC/C=C/[N+](=O)[O-].[F-]>>C=CCC#CN=O.F.[OH-]  95.7 ± 2.2
C=CC/C=C/[N+](=O)[O-].[F-]>>C#CCC=C.F.O=N[O-]  35.1 ± 0.6
Nc1ccc(/C=C/[N+](=O)[O-])cc1.[F-]>>F.Nc1ccc(C#CN=O)cc1.[OH-]  90.7 ± 2.5
CN(C)/C=C\[N+](=O)[O-].[F-]>>C#CN(C)C.F.O=N[O-]  30.9 ± 0.7